Calculated reaction path (electronic energies, gas phase; ±3 kJ/mol)

CS[C@@]1(O)C=CC[C@H]1C → CC1CC=CC1=O.CS (loss of methanethiol)

21
reactant, positions in Å
C -1.344 2.269 -1.317
S 0.034 1.107 -1.346
C -0.041 0.515 0.387
O 0.295 1.565 1.272
C -1.404 -0.013 0.728
C -1.439 -1.344 0.657
C -0.101 -1.909 0.269
C 0.852 -0.738 0.545
C 2.151 -0.763 -0.240
H -1.272 2.866 -2.222
H -2.297 1.746 -1.309
H -1.263 2.920 -0.451
H 1.078 1.996 0.918
H -2.228 0.644 0.966
H -2.320 -1.949 0.817
H 0.168 -2.804 0.830
H -0.091 -2.172 -0.794
H 1.078 -0.744 1.614
H 2.767 0.108 -0.018
H 2.726 -1.650 0.021
H 1.968 -0.785 -1.314

21
transition state, 170 kJ/mol above the reactant
C -1.307 2.095 -1.604
S 0.291 1.243 -1.605
C 0.049 0.493 0.801
O 0.535 1.671 1.028
C -1.342 0.121 1.000
C -1.480 -1.198 0.777
C -0.186 -1.820 0.349
C 0.857 -0.781 0.765
C 2.169 -0.767 0.011
H -1.289 2.905 -2.328
H -2.091 1.393 -1.883
H -1.522 2.504 -0.617
H 0.780 1.870 -0.104
H -2.113 0.829 1.259
H -2.410 -1.744 0.837
H -0.019 -2.811 0.765
H -0.182 -1.904 -0.747
H 1.069 -0.941 1.832
H 2.760 0.105 0.290
H 2.748 -1.659 0.248
H 1.999 -0.740 -1.063

21
product, +8 kJ/mol relative to the reactant
C -1.194 2.559 -1.744
S 0.011 1.368 -2.380
C -0.078 0.349 1.053
O 0.290 1.502 1.126
C -1.467 -0.130 0.925
C -1.469 -1.455 0.738
C -0.086 -2.043 0.704
C 0.835 -0.876 1.081
C 2.070 -0.702 0.214
H -0.906 3.573 -2.003
H -2.143 2.326 -2.219
H -1.284 2.461 -0.667
H 1.001 1.709 -1.549
H -2.324 0.526 0.956
H -2.355 -2.057 0.595
H 0.008 -2.896 1.376
H 0.135 -2.406 -0.303
H 1.140 -0.981 2.126
H 2.586 0.219 0.478
H 2.759 -1.535 0.341
H 1.787 -0.649 -0.837

Bond lengths, start to saddle to product (Å; atoms in order): S2–C3 1.83, 2.53, 3.58; O4–H13 0.96, 1.17, 2.77; S2–H13 2.65, 1.70, 1.34